Calculated reactions, lowest barriers found (gas phase, no zero-point energy; products apart)

C[Si](C)(C)[C@H]1C(=O)NC(=O)[C@@H]1S
* C[Si](C)(C)[C@H]1C(O)=NC(=O)[C@@H]1S, activation energy 2.31 ± 0.04 eV, ΔE = 0.71 ± 0.04 eV  ([1,3] hydrogen shift)
* C[Si](C)(C)[C@H]1C(=O)N=C(O)[C@@H]1S, activation energy 2.49 ± 0.04 eV, ΔE = 0.73 ± 0.04 eV  ([1,3] hydrogen shift)
* C[Si](C)(C)C1C(=O)NC(O)=C1S, activation energy 3.33 ± 0.04 eV, ΔE = 0.79 ± 0.04 eV  ([1,3] hydrogen shift)
* C[Si](C)(C)C(=C=O)C(S)C(N)=O, activation energy 3.48 ± 0.04 eV, ΔE = 1.14 ± 0.04 eV
* C[Si](C)(C)CC(=O)NC(=O)C=S, activation energy 3.60 ± 0.04 eV, ΔE = 1.14 ± 0.04 eV
* C[Si](C)(C)CC(S)C(=O)N=C=O, activation energy 4.59 ± 0.04 eV, ΔE = 0.96 ± 0.04 eV


CP(C)[C@H]1C(=O)NC(=O)[C@H]1[N+](=O)[O-]
* CP(C)(=O)[C@H]1C(=O)NC(=O)[C@H]1N=O, activation energy 1.46 ± 0.10 eV, ΔE = -1.64 ± 0.04 eV  ([1,4] shift of a group)
* CP(C)C1C(=O)NC(=O)/C1=[N+](/[O-])O, activation energy 2.50 ± 0.04 eV, ΔE = 0.13 ± 0.04 eV  ([1,3] hydrogen shift)
* CP(C)C1C=[N+]([O-])OC(=O)NC1=O, activation energy 2.58 ± 0.04 eV, ΔE = 0.93 ± 0.04 eV  ([1,3] shift of a group)
* CP(C)[N+](=O)[O-].O=C1C=CC(=O)N1, activation energy 2.82 ± 0.10 eV, ΔE = 0.66 ± 0.04 eV